Calculated barriers (gas phase, no zero-point energy; relative to the pair in contact; closed-shell steps only; machine-learned potential, ±0.02 eV)

# CO.[CH2-]C#CSC

| product | barrier (eV) |
|---|---|
| C=C=C(C)SC.[OH-] | 3.32 |
| C=C=CSC.[CH2-]O | 3.34 |